Computed reactant, transition state and product (electronic energies, gas phase; ±0.6 kcal/mol)

O=C/C=C/OC(F)(F)F → FC(F)(F)OC1C=CO1 (ring closure (ring of 4))

12
reactant, positions in Å
C -0.05 0.09 -0.03
C -0.44 1.34 -0.29
C -0.78 1.71 -1.67
O -0.74 0.95 -2.61
O 0.29 -0.27 1.24
C 0.64 -1.57 1.41
F 0.92 -1.75 2.68
F -0.33 -2.40 1.05
F 1.72 -1.89 0.69
H 0.03 -0.67 -0.80
H -0.50 2.08 0.50
H -1.10 2.76 -1.81

12
transition state, 42.9 kcal/mol above the reactant
C -0.28 0.17 -0.03
C -0.84 1.48 -0.04
C -0.55 1.75 -1.35
O 0.29 0.85 -1.78
O 0.50 -0.21 1.00
C 0.79 -1.55 1.08
F 1.56 -1.72 2.13
F -0.31 -2.27 1.23
F 1.43 -1.98 0.00
H -0.68 -0.64 -0.62
H -1.29 2.02 0.77
H -0.96 2.49 -2.03

12
product, 23.7 kcal/mol relative to the reactant
C -0.42 0.13 -0.12
C -1.07 1.48 0.01
C -0.48 1.77 -1.15
O 0.22 0.59 -1.35
O 0.50 -0.18 0.88
C 0.93 -1.47 0.89
F 1.85 -1.58 1.82
F -0.06 -2.32 1.16
F 1.45 -1.83 -0.28
H -1.07 -0.72 -0.34
H -1.74 1.94 0.71
H -0.45 2.56 -1.88

Changing bonds at start, saddle and product (Å; atoms numbered as listed): C1–O4 2.81, 1.96, 1.47


O=C/C=C/CCl.[F-] → [O-]C(F)/C=C/CCl (addition)

12
reactant, positions in Å
C -0.16 -0.31 0.05
C 0.27 0.93 -0.25
C 1.69 1.21 -0.07
O 2.22 2.29 -0.30
C -1.56 -0.78 -0.05
Cl -2.77 0.42 -0.66
H 0.56 -1.12 0.42
H -0.37 1.73 -0.60
H 2.28 0.35 0.28
H -1.92 -1.10 0.92
H -1.62 -1.63 -0.73
F 1.48 -2.21 0.89

12
transition state, 10.6 kcal/mol above the reactant
C -0.28 -0.50 0.08
C 0.26 0.71 -0.05
C 1.71 1.02 0.17
O 2.29 1.77 -0.61
C -1.69 -0.89 -0.14
Cl -2.82 0.47 -0.51
H 0.42 -1.30 0.32
H -0.34 1.56 -0.36
H 2.10 0.83 1.18
H -2.11 -1.37 0.74
H -1.78 -1.57 -0.98
F 2.35 -0.95 0.07

12
product, 8.9 kcal/mol relative to the reactant
C -0.27 -0.59 0.02
C 0.29 0.62 0.02
C 1.77 0.92 0.21
O 2.32 1.51 -0.77
C -1.69 -0.94 -0.25
Cl -2.79 0.46 -0.46
H 0.37 -1.45 0.22
H -0.31 1.49 -0.19
H 1.96 1.31 1.23
H -2.12 -1.53 0.56
H -1.79 -1.51 -1.18
F 2.38 -0.52 0.48

Changing bonds at start, saddle and product (Å; atoms numbered as listed): C3–F12 3.56, 2.07, 1.58